Computed reactions, easiest found (gas phase, electronic energies; relative to separate molecules; products apart, ions in contact; closed-shell steps only)

CCC1=CC(C)CCC1=O
* C/C=C1/[C@H]2[C@H](C)CC[C@@]12O, energy change 163 ± 2 kJ/mol, Ea = 299 ± 9 kJ/mol
* CC1CCC(=O)C2(CC2)C1, energy change 40 ± 2 kJ/mol, Ea = 338 ± 9 kJ/mol


CC(F)/C=C/N.Cc1nsc(Br)c1Cl
* CC1=C(Cl)[C@]2(Br)SN1[C@H](N)[C@H]2[C@@H](C)F, energy change 33 ± 4 kJ/mol, Ea = 139 ± 4 kJ/mol
* CC1=NS[C@H](Br)[C@@]1(Cl)[C@@H](N)/C=C(/C)F, energy change -16 ± 4 kJ/mol, Ea = 171 ± 4 kJ/mol
* CC1=C(Cl)[C@]2(Br)SN1[C@@H]([C@H](C)F)[C@@H]2N, energy change 30 ± 4 kJ/mol, Ea = 185 ± 4 kJ/mol
* CC1=NS[C@](Br)([C@@H](N)/C=C(/C)F)[C@H]1Cl, energy change -16 ± 4 kJ/mol, Ea = 192 ± 4 kJ/mol
* CC1=NS[C@](Br)([C@@H](N)/C=C(\C)F)[C@H]1Cl, energy change -9 ± 4 kJ/mol, Ea = 196 ± 4 kJ/mol
* CC1=NS[C@](Br)([C@@H](C=N)[C@H](C)F)[C@H]1Cl, energy change -10 ± 4 kJ/mol, Ea = 214 ± 9 kJ/mol
* CC1=NS[C@](Br)(N/C=C/[C@H](C)F)[C@H]1Cl, energy change 2 ± 4 kJ/mol, Ea = 253 ± 4 kJ/mol


CC(=O)OC(=[NH2+])CCCl
* CC(=O)[NH2+]C(=O)CCCl, energy change 88 ± 3 kJ/mol, Ea = 164 ± 3 kJ/mol
* CC(=[OH+])O/C(N)=C/CCl, energy change 134 ± 3 kJ/mol, Ea = 168 ± 3 kJ/mol
* CC(=[OH+])O/C(N)=C\CCl, energy change 117 ± 3 kJ/mol, Ea = 171 ± 3 kJ/mol
* C=CC(=[NH2+])OC(C)=O.Cl, energy change 46 ± 3 kJ/mol, Ea = 248 ± 3 kJ/mol


O=P(O)(O)CO
* OP1(O)(O)CO1, energy change 112 ± 2 kJ/mol, Ea = 154 ± 2 kJ/mol
* O=P([O-])([OH2+])CO, energy change 127 ± 2 kJ/mol, Ea = 192 ± 2 kJ/mol
* O.O=P1(O)CO1, energy change 172 ± 2 kJ/mol, Ea = 266 ± 2 kJ/mol
* OC=P(O)(O)O, energy change 203 ± 2 kJ/mol, Ea = 281 ± 2 kJ/mol